Calculated reactions, lowest barriers found (gas phase, no zero-point energy; reactants and products apart; closed-shell steps only; ±2 kJ/mol)

Start: C[Si](C)(Cl)CN.N
  CN.C[Si](C)(N)Cl   Ea = 242 kJ/mol, reaction energy -67 kJ/mol
  C.C[Si](N)(Cl)CN   Ea = 248 kJ/mol, reaction energy -55 kJ/mol